Lowest calculated barriers found (electronic energies, gas phase; products apart)

Reactant: O=C1OOC2C(O)=C2S1
Product: O=C=O.O=CC(O)=C=S
Barrier: 6.0 ± 0.6 kcal/mol
Reaction energy: -108.8 ± 0.6 kcal/mol

Reactant: C/C=C(\C[SiH3])CC(C)(Cl)PC
Product: C/C=C(\C[SiH3])CC(C)=[PH](C)Cl
Barrier: 41.9 ± 0.8 kcal/mol
Reaction energy: 9.2 ± 0.8 kcal/mol

Reactant: C/C=C(\C[SiH3])CC(C)(Cl)PC
Product: C=C(C/C(=C/C)C[SiH3])PC.Cl
Barrier: 43.6 ± 0.8 kcal/mol
Reaction energy: 18.3 ± 0.8 kcal/mol

Reactant: C/C=C(\C[SiH3])CC(C)(Cl)PC
Product: C/C=C(\C[SiH3])C(C)(CCl)PC
Barrier: 60.0 ± 0.8 kcal/mol
Reaction energy: 2.3 ± 0.8 kcal/mol

Reactant: C/C=C(\C[SiH3])CC(C)(Cl)PC
Product: C=CC(=C)CC(C)(Cl)PC.[SiH4]
Barrier: 64.5 ± 0.8 kcal/mol
Reaction energy: 31.6 ± 0.8 kcal/mol

Reactant: C=C=C(Br)[C@@]1(P)NS[C@@H]1O
Product: C=C=C(Br)C(P)(C=O)NS
Barrier: 35.5 ± 2.1 kcal/mol
Reaction energy: -6.8 ± 0.7 kcal/mol

Reactant: C=C=C(Br)[C@@]1(P)NS[C@@H]1O
Product: C=C=C(Br)C(P)(C=[OH+])N[S-]
Barrier: 40.2 ± 2.1 kcal/mol
Reaction energy: 35.4 ± 2.1 kcal/mol